Isomers, calculated energies in kcal/mol (gas phase, electronic energies; best shapes found)

| isomer | energy |
|---|---|
| CC1=C(O)C(C)(Br)NC1 | 0.0 |
| C=C1CN[C@](C)(Br)[C@@H]1O | 4.9 ± 0.6 |
| C=C1CN[C@H](C)[C@]1(O)Br | 11.3 ± 0.6 |
| C[C@H]1NC[C@]2(C)O[C@]12Br | 22.4 ± 0.6 |

---

| isomer | energy |
|---|---|
| CC1=NCC=CC1 | 0.0 |
| CC1=CC=CCN1 | 1.8 ± 0.5 |
| CC1CC=CC=N1 | 2.1 ± 0.5 |
| C[C@H]1C=C[C@@H]2CN12 | 22.5 ± 0.5 |

---

| isomer | energy |
|---|---|
| CCC1(C)COCCO1 | 0.0 |
| CCC(C)(C)OCC=O | 2.5 ± 0.4 |
| C=COCC(C)(O)CC | 6.2 ± 0.4 |
| CCC(C)COCC=O | 7.6 ± 0.4 |
| C=COC(C)(CC)CO | 10.3 ± 0.4 |
| CC/C(C)=C\OCCO | 11.1 ± 0.4 |
| CC/C(C)=C/OCCO | 11.2 ± 0.4 |

---

| isomer | energy |
|---|---|
| CCCC(NC)C(C)=N | 0.0 |
| CCC/C(NC)=C(/C)N | 4.4 ± 0.6 |
| [CH2-]/C([NH3+])=C(/CCC)NC | 70.6 ± 0.6 |

---

| isomer | energy |
|---|---|
| C=C1NC/C1=C(/CCN)SC | 0.0 |
| C#C/C(CN)=C(\CCN)SC | 7.4 ± 0.8 |
| CSC(CCN)C1=C=CNC1 | 26.3 ± 0.8 |

---

| isomer | energy |
|---|---|
| CP(C)C(=N)F | 0.0 |
| CPCC(=N)F | 2.6 ± 0.4 |
| CP1CC1(N)F | 12.1 ± 0.4 |

---

| isomer | energy |
|---|---|
| CC1=CC(C)N(C)SN1 | 0.0 |
| CC(=N)[C@H](C)[C@@H](C)N=S | 16.1 ± 2.1 |
| CC1=CC(C)[NH+](C)S[N-]1 | 28.6 ± 0.6 |

---

| isomer | energy |
|---|---|
| CN/C(=C/S)C1COCO1 | 0.0 |
| C/N=C(/CS)C1COCO1 | 2.9 ± 0.7 |
| C=C(OCO)/C(CS)=N\C | 6.5 ± 0.7 |
| C/N=C(\C=C\OCO)CS | 6.6 ± 0.7 |
| C=N/C(=C/COCO)CS | 10.6 ± 0.7 |
| C=N/C(=C\OCOC)CS | 19.2 ± 0.7 |

---

| isomer | energy |
|---|---|
| CCC1=C(C)CCC(C)=N1 | 0.0 |
| C=C1CCC(C)C(CC)=N1 | 2.9 ± 0.7 |
| CC1=NC2(CC2)C(C)CC1 | 10.3 ± 0.7 |

---

| isomer | energy |
|---|---|
| CCOC(CC)OC(C)=O | 0.0 |
| CC[C@H]1OCC[C@@](C)(O)O1 | 5.7 ± 0.4 |
| CCC(O)OCCC(C)=O | 9.7 ± 0.4 |